Calculated relative energies of isomers, kJ/mol (gas phase, electronic energies; best shapes found; ±2 kJ/mol)

C=N/C(=C/S)CC < C=N/C(=C\S)CC ≈ CCC1=NCC1S < CC[C@]12NC[C@H]1S2 < C/C=C1/NCC1S
0, 2, 2, 25, 26

ClC12C=C1CCCC2 < C=CCC1(Cl)CC1=C < ClC1=C2CCC(C1)C2 < C=C[C@H]1[C@@]2(C)C[C@@]12Cl < C[C@H]1CC2=C[C@@]2(Cl)C1 < C=CCCC1=C(Cl)C1
0, 28, 32, 54, 57, 87